Isomers, calculated energies in kcal/mol (electronic energies, gas phase; best shapes found; ±0.6 kcal/mol)

isomer,energy
CC1=CC(C)=P(CO)=N1,0.0
C=C1C=C(C)P(CO)N1,6.0
C=C1NP2CO[C@H]1[C@@H]2C,6.4
C=C1CC2(C)OCP2N1,15.8
CC(=N)/C=C(C)\P=C/O,26.3

isomer,energy
CC/C(C=S)=C(\C)C=N,0.0
CCC1=C([S-])[NH2+]C=C1C,2.2
CCC(=C=S)/C(C)=C\N,4.2
CCC1=C(S)C1(C)C=N,28.8